Lowest calculated barriers found (electronic energies, gas phase; relative to separate molecules; products apart, ions in contact; closed-shell steps only)

C/C=C/P.C[C@@]1(F)O[C@@H]1S

| product | reaction energy (kcal/mol) | barrier (kcal/mol) |
|---|---|---|
| CC[C@H](P)S[C@H]1O[C@@]1(C)F | -21.0 ± 0.7 | 44.4 ± 0.7 |
| C[C@@H](CP)S[C@H]1O[C@@]1(C)F | -22.8 ± 0.7 | 46.6 ± 0.7 |
| CC[C@@H](P)S[C@H]1O[C@@]1(C)F | -20.8 ± 0.7 | 55.5 ± 0.7 |
| C[C@@H]1[C@@H](P)[C@](C)(F)O[C@@H]1S | -48.0 ± 0.7 | 59.1 ± 2.1 |

COC1C=C1/C=C(\C)O

| product | reaction energy (kcal/mol) | barrier (kcal/mol) |
|---|---|---|
| C/C(O)=C\C1=CC1.C=O | 15.1 ± 0.4 | 45.5 ± 0.4 |
| C/C(O)=C\C1C=C1.C=O | 22.6 ± 0.4 | 53.3 ± 0.4 |
| C=C(O)C=C=CCOC | -8.9 ± 0.4 | 60.0 ± 0.4 |
| COC1=CC/1=C/C(C)O | 13.9 ± 0.4 | 73.8 ± 0.5 |
| C.COC1C=C1C=C=O | 18.3 ± 0.4 | 88.0 ± 0.4 |

O=C=C=C=C1CCC1S

| product | reaction energy (kcal/mol) | barrier (kcal/mol) |
|---|---|---|
| O=C=CC#CCCC=S | -11.2 ± 0.6 | 28.6 ± 0.7 |
| O=C=C=C=CCCC=S | -4.0 ± 0.6 | 43.6 ± 0.6 |
| O=CC#C[C@@]12CC[C@@H]1S2 | -3.9 ± 0.6 | 45.1 ± 0.6 |
| O=C(S)C#CC1=CCC1 | -12.0 ± 0.6 | 46.7 ± 0.6 |
| O=C1C=C1C1=C(S)CC1 | -4.3 ± 0.6 | 66.3 ± 0.7 |
| CCC(=C=C=C=O)C=S | -11.5 ± 0.7 | 70.3 ± 0.7 |

C=C(PC)C(C)(O)CC

| product | reaction energy (kcal/mol) | barrier (kcal/mol) |
|---|---|---|
| CC[C@@]1(O)C[C@]1(C)PC | 6.9 ± 0.6 | 77.7 ± 2.1 |
| C=CPC.CCC(C)=O | 10.9 ± 0.6 | 84.7 ± 0.6 |
| C=C(PC)C(C)=O.CC | 7.9 ± 0.6 | 86.3 ± 0.6 |

C=C(O)OC(=C=S)SC(N)Cl

| product | reaction energy (kcal/mol) | barrier (kcal/mol) |
|---|---|---|
| C=C(O)OC(=C=S)SC=[NH2+].[Cl-] | 12.5 ± 0.8 | 17.0 ± 0.8 |
| NC(Cl)SC#CSCC(=O)O | -23.4 ± 0.8 | 19.0 ± 0.8 |
| C=C(O)OC(=S)C=S.N=CCl | 3.5 ± 0.8 | 39.5 ± 0.8 |
| N[C@@H](Cl)S[C@@H]1[C]SCC(=O)O1 | 2.6 ± 0.8 | 49.2 ± 0.8 |
| C=C=O.NC(Cl)SC(O)=C=S | 11.0 ± 0.8 | 50.8 ± 0.8 |

C/C(=C/OCN)CO

| product | reaction energy (kcal/mol) | barrier (kcal/mol) |
|---|---|---|
| C=N.CC(C=O)CO | 8.7 ± 0.6 | 36.8 ± 0.6 |

C=C1CSC(O)S1

| product | reaction energy (kcal/mol) | barrier (kcal/mol) |
|---|---|---|
| C=C(S)CSC=O | 1.7 ± 0.5 | 41.7 ± 0.5 |
| CC(=S)CSC=O | -0.7 ± 0.5 | 42.4 ± 0.5 |
| C=C(CS)SC=O | 4.8 ± 0.5 | 46.7 ± 0.5 |
| OC=S.S=C1CC1 | 43.8 ± 0.5 | 66.4 ± 0.6 |
| C=C(C)SC(O)=S | -0.9 ± 0.5 | 67.9 ± 0.6 |

O=C1OC[C@@H]1[C@H](O)Cl

| product | reaction energy (kcal/mol) | barrier (kcal/mol) |
|---|---|---|
| Cl.O=CC1COC1=O | 11.8 ± 0.6 | 39.0 ± 0.6 |
| C=CC(O)Cl.O=C=O | -13.2 ± 0.6 | 42.5 ± 0.6 |
| Cl.O=C1OC/C1=C/O | 16.2 ± 0.6 | 45.5 ± 0.6 |
| O=CC(CO)C(=O)Cl | 0.2 ± 0.6 | 46.9 ± 0.6 |
| O=C(Cl)OC/C=C\O | -1.5 ± 0.6 | 55.0 ± 0.6 |

CCC(=C=C=O)NCN

| product | reaction energy (kcal/mol) | barrier (kcal/mol) |
|---|---|---|
| C=N.CCC(=N)C=C=O | 15.1 ± 0.6 | 36.0 ± 0.6 |
| CC/C(C#C[O-])=N/C[NH3+] | 27.4 ± 0.6 | 44.8 ± 0.6 |
| CCC(=C=CO)NC=N | 10.8 ± 0.6 | 54.5 ± 0.8 |

C=NC(/C=C\F)(CO)N=C

| product | reaction energy (kcal/mol) | barrier (kcal/mol) |
|---|---|---|
| C=NC(/C=C\F)=N\C.C=O | 13.6 ± 0.7 | 47.9 ± 0.7 |
| C#N.C=N/C(=C\CF)CO | 1.4 ± 0.7 | 49.1 ± 0.7 |
| C=NC(=CCF)N=C.C=O | 15.6 ± 0.7 | 54.4 ± 0.7 |
| OCC1(/C=C\F)N=CCN1 | -21.1 ± 0.7 | 84.4 ± 0.7 |
| C=N[C@@]1(CO)C[C@@H](F)C=N1 | -27.2 ± 0.7 | 90.0 ± 0.7 |

C=N[C@@](C)(Cl)[C@H](N)CNC

| product | reaction energy (kcal/mol) | barrier (kcal/mol) |
|---|---|---|
| CNCC(N)/C(C)=N/CCl | 2.3 ± 0.7 | 35.2 ± 0.7 |
| C/N=C(/C)Cl.CNCC=N | 16.1 ± 0.7 | 50.7 ± 0.7 |
| C=NC(C)Cl.CNCC=N | 22.7 ± 0.7 | 100.9 ± 0.7 |

CC(C)(C(=O)O)/C(Cl)=N\O

| product | reaction energy (kcal/mol) | barrier (kcal/mol) |
|---|---|---|
| CC1(C)C(Cl)=NOC1(O)O | 3.6 ± 0.7 | 37.9 ± 0.7 |
| CC1(C)C(=O)ON=C1Cl.O | 3.4 ± 0.7 | 43.6 ± 0.7 |
| CC(C)=C(Cl)NO.O=C=O | 3.8 ± 0.7 | 50.4 ± 0.7 |
| CC1(C)C(=O)O/C1=N/O.Cl | 21.4 ± 0.7 | 73.8 ± 0.7 |
| CC(C)/C(Cl)=N\O.O=C=O | -8.3 ± 0.7 | 78.8 ± 0.7 |
| CC(C)(C(=O)O)C(Cl)N=O | 14.4 ± 0.7 | 78.8 ± 0.7 |
| C.C/C(C(=O)O)=C(/Cl)N=O | 41.6 ± 0.7 | 82.4 ± 0.7 |